Easiest reactions found, calculated (gas phase, no zero-point energy; products apart; closed-shell steps only)

CC(=O)CCC(=O)CC#N
  CC1(O)CCC(=O)C=C=N1   barrier 48 ± 1 kcal/mol, ΔE +31 ± 1 kcal/mol
  CC(=O)CC/C(O)=C\C#N   barrier 65 ± 1 kcal/mol, ΔE +1 ± 1 kcal/mol  ([1,3] hydrogen shift)
  CC1=CCC(=O)CC(=N)O1   barrier 65 ± 1 kcal/mol, ΔE +10 ± 1 kcal/mol
  C=C(O)CCC(=O)CC#N   barrier 72 ± 1 kcal/mol, ΔE +13 ± 1 kcal/mol  ([1,3] hydrogen shift)
  C=C=N.CC(=O)CC=C=O   barrier 78 ± 1 kcal/mol, ΔE +54 ± 1 kcal/mol
  CC(=O)CCC(=O)C=C=N   barrier 84 ± 1 kcal/mol, ΔE +20 ± 1 kcal/mol
  N#CCC1(O)CCC(=O)C1   barrier 85 ± 1 kcal/mol, ΔE -4 ± 1 kcal/mol
  CC(=O)C1CC(=O)CC1=N   barrier 93 ± 1 kcal/mol, ΔE 0 ± 1 kcal/mol


CC(C)CC(=O)COO
  C=O.CC(C)CC(=O)O   barrier 45 ± 1 kcal/mol, ΔE -60 ± 1 kcal/mol  (loss of formaldehyde)
  CC(C)CC(=O)C=O.O   barrier 47 ± 2 kcal/mol, ΔE -53 ± 1 kcal/mol  (loss of water)
  CC(C)C/C(O)=C\OO   barrier 66 ± 1 kcal/mol, ΔE +12 ± 1 kcal/mol  ([1,3] hydrogen shift)
  CC(C)/C=C(\O)COO   barrier 76 ± 1 kcal/mol, ΔE +10 ± 1 kcal/mol  ([1,3] hydrogen shift)


O=C(C[SiH3])Cc1ccncc1
  O=C1C[SiH2]C2C=C(CC=N2)C1   barrier 54 ± 1 kcal/mol, ΔE +26 ± 1 kcal/mol
  O/C(=C\[SiH3])Cc1ccncc1   barrier 62 ± 1 kcal/mol, ΔE +8 ± 1 kcal/mol  ([1,3] hydrogen shift)
  O/C(=C\c1ccncc1)C[SiH3]   barrier 69 ± 1 kcal/mol, ΔE +8 ± 1 kcal/mol  ([1,3] hydrogen shift)
  C=[SiH2].O=CCc1ccncc1   barrier 72 ± 1 kcal/mol, ΔE +51 ± 1 kcal/mol
  C=C1C=CN=CC1.O=C=C[SiH3]   barrier 76 ± 1 kcal/mol, ΔE +51 ± 1 kcal/mol
  O=C(/C=C1/C=CN=CC1)C[SiH3]   barrier 92 ± 1 kcal/mol, ΔE +25 ± 1 kcal/mol  (hydrogen shift)
  O=C1CC2=CCN=C[C@H]2[C@H]1[SiH3]   barrier 93 ± 2 kcal/mol, ΔE +19 ± 1 kcal/mol
  O=C1CC2=CCN=C[C@H]2[C@@H]1[SiH3]   barrier 94 ± 1 kcal/mol, ΔE +19 ± 1 kcal/mol